Lowest calculated barriers found (electronic energies, gas phase; relative to separate molecules; ±3 kJ/mol)

Reactions of C=P(C)(C)C.CN(C)C1CO1
→ CN(C)C1CCP(C)(C)(C)O1: reaction energy -248 kJ/mol, barrier 151 kJ/mol